Computed reactions, easiest found (gas phase, electronic energies; reactants and products apart; from a machine-learned potential)

Reactions of C#Cc1ccnn1Cl.S=C1CC12CN2

| product | barrier (kJ/mol) | reaction energy (kJ/mol) |
|---|---|---|
| [S-][C@]1(C=C=C2C=CN=[N+]2Cl)C[C@]12CN2 | 88 ± 4 | 33 ± 9 |
| C=C=C1[C@H](N2C[C@@]23CC3=S)C=NN1Cl | 274 ± 4 | 18 ± 4 |

* * *

Reactions of CC1CSN1F.OC=C=S

| product | barrier (kJ/mol) | reaction energy (kJ/mol) |
|---|---|---|
| CC1[CH-][S+](S/C=C\O)N1F | 91 ± 3 | 12 ± 3 |
| O/C=C(/S)CC1CSN1F | 189 ± 3 | -144 ± 3 |

* * *

Reactions of C=C=C=C(CBr)SC

| product | barrier (kJ/mol) | reaction energy (kJ/mol) |
|---|---|---|
| C=CC#CCBr.C=S | 184 ± 2 | 97 ± 2 |
| C=C(C#CCBr)SC | 191 ± 2 | -20 ± 2 |
| CC#C/C(=C\Br)SC | 255 ± 2 | -33 ± 2 |